Calculated reactions, lowest barriers found (gas phase, electronic energies; products apart; machine-learned potential)

From N/C=C/C=C/CF
* N[C@H]1C=C[C@@H]1CF, barrier 39.0 ± 0.5 kcal/mol   energy change 16.1 ± 0.5 kcal/mol  (ring closure (ring of 4))
* C=C/C=C\[C]N.F, barrier 53.8 ± 0.5 kcal/mol   energy change 45.3 ± 0.5 kcal/mol  (loss of hydrogen fluoride)
* NC/C=C\C=C\F, barrier 73.8 ± 0.5 kcal/mol   energy change 7.5 ± 0.5 kcal/mol  ([1,5] hydrogen shift)
* C=C=C/C=C/N.F, barrier 78.7 ± 0.5 kcal/mol   energy change 24.4 ± 0.5 kcal/mol  (loss of hydrogen fluoride)
* N=C/C=C\CCF, barrier 83.4 ± 0.5 kcal/mol   energy change 2.4 ± 0.5 kcal/mol  ([1,5] hydrogen shift)
* NC/C=C/C=C\F, barrier 96.1 ± 0.5 kcal/mol   energy change 5.8 ± 0.5 kcal/mol  ([1,5] hydrogen shift)

* * *

From N/C=C/C=C/Br
* N[C@H]1C=C[C@@H]1Br, barrier 34.2 ± 0.4 kcal/mol   energy change 12.3 ± 0.4 kcal/mol  (ring closure (ring of 4))
* N=CC/C=C/Br, barrier 66.5 ± 0.4 kcal/mol   energy change 4.3 ± 0.4 kcal/mol  ([1,3] hydrogen shift)
* Br.C#C/C=C/N, barrier 70.2 ± 0.5 kcal/mol   energy change 32.1 ± 0.5 kcal/mol  (loss of hydrogen bromide)
* N=C/C=C\CBr, barrier 70.2 ± 0.5 kcal/mol   energy change 0.7 ± 0.4 kcal/mol  ([1,5] hydrogen shift)
* N=C/C=C/CBr, barrier 81.0 ± 0.4 kcal/mol   energy change -1.3 ± 0.4 kcal/mol  ([1,5] hydrogen shift)

* * *

From N/C=C\C=C/Cl
* N=C/C=C\CCl, barrier 35.8 ± 0.4 kcal/mol   energy change 2.8 ± 0.4 kcal/mol  ([1,5] hydrogen shift)

* * *

From N/C=C\C=C/CF
* N=C/C=C\CCF, barrier 30.1 ± 0.5 kcal/mol   energy change 0.5 ± 0.5 kcal/mol  ([1,5] hydrogen shift)

* * *

From N/C=C\C=C\c1ccc(Cl)cc1
* N=C/C=C\Cc1ccc(Cl)cc1, barrier 31.1 ± 0.8 kcal/mol   energy change 5.2 ± 0.8 kcal/mol  ([1,5] hydrogen shift)
* N=C[C@H]1C[C@@H]1c1ccc(Cl)cc1, barrier 63.0 ± 2.2 kcal/mol   energy change 9.7 ± 0.8 kcal/mol

* * *

From N/C=C\C=C/c1ccc(C(F)(F)F)cc1
* N[C@H]1C=CC=C2C=CC(C(F)(F)F)=C[C@@H]21, barrier 46.6 ± 1.1 kcal/mol   energy change 12.1 ± 1.1 kcal/mol  (ring closure (ring of 6))
* N[C]C/C=C\c1ccc(C(F)(F)F)cc1, barrier 67.0 ± 1.1 kcal/mol   energy change 37.8 ± 1.1 kcal/mol  ([1,2] hydrogen shift)

* * *

From N/C=C/C=C\[N+](=O)[O-]
* NC1C=CC=[N+]([O-])O1, barrier 20.5 ± 0.6 kcal/mol   energy change 3.6 ± 0.6 kcal/mol  (ring closure (ring of 6))
* NC=C=C/C=[N+](/[O-])O, barrier 43.7 ± 0.6 kcal/mol   energy change 29.3 ± 0.6 kcal/mol  ([1,5] hydrogen shift)
* N/C=C/C=C=[N+]([O-])O, barrier 67.8 ± 0.6 kcal/mol   energy change 40.7 ± 0.6 kcal/mol  ([1,3] hydrogen shift)

* * *

From CC(=O)O/C=C/C=C/N
* CC(=O)O[C@H]1C=C[C@@H]1N, barrier 34.7 ± 0.6 kcal/mol   energy change 12.3 ± 0.6 kcal/mol  (ring closure (ring of 4))
* CC(=O)O/C=C/CC=N, barrier 66.5 ± 0.6 kcal/mol   energy change 3.4 ± 0.6 kcal/mol  ([1,3] hydrogen shift)
* N/C=C/C1COC(=O)C1, barrier 68.7 ± 2.1 kcal/mol   energy change -10.9 ± 0.6 kcal/mol
* CC(=O)OC/C=C\C=N, barrier 70.7 ± 0.7 kcal/mol   energy change 2.6 ± 0.6 kcal/mol  ([1,5] hydrogen shift)
* C=C(O)O/C=C/C=C/N, barrier 76.8 ± 0.6 kcal/mol   energy change 28.7 ± 0.6 kcal/mol  ([1,3] hydrogen shift)

* * *

From N/C=C\C=C\Oc1ccccc1
* N=C/C=C\COc1ccccc1, barrier 32.7 ± 0.8 kcal/mol   energy change 3.6 ± 0.8 kcal/mol  ([1,5] hydrogen shift)

* * *

From N/C=C/C=C/OC(F)(F)F
* N[C@H]1C=C[C@@H]1OC(F)(F)F, barrier 34.1 ± 0.7 kcal/mol   energy change 12.3 ± 0.7 kcal/mol  (ring closure (ring of 4))
* N=CC/C=C/OC(F)(F)F, barrier 66.6 ± 0.7 kcal/mol   energy change 4.4 ± 0.7 kcal/mol  ([1,3] hydrogen shift)

* * *

From N/C=C\C=C/[N+](=O)[O-]
* NC1C=CC=[N+]([O-])O1, barrier 22.8 ± 0.6 kcal/mol   energy change 1.4 ± 0.6 kcal/mol  (ring closure (ring of 6))
* N/C=C\C1C=[N+]([O-])O1, barrier 49.6 ± 0.6 kcal/mol   energy change 22.7 ± 0.6 kcal/mol  (ring closure (ring of 4))
* [NH2+]=CC1C=CN([O-])O1, barrier 50.6 ± 2.1 kcal/mol   energy change 48.5 ± 2.1 kcal/mol  (ring closure (ring of 5))

* * *

From N/C=C\C=C\S
* N=C/C=C\CS, barrier 30.6 ± 0.4 kcal/mol   energy change 1.9 ± 0.4 kcal/mol  ([1,5] hydrogen shift)
* N[C@H]1C=C[C@H]1S, barrier 50.0 ± 0.4 kcal/mol   energy change 14.7 ± 0.4 kcal/mol  (ring closure (ring of 4))
* N/C=C\CC=S, barrier 58.4 ± 0.4 kcal/mol   energy change 1.4 ± 0.4 kcal/mol  ([1,3] hydrogen shift)
* N=C[C@H]1C[C@@H]1S, barrier 61.3 ± 0.4 kcal/mol   energy change 7.9 ± 0.4 kcal/mol
* C#C/C=C\N.S, barrier 85.4 ± 0.4 kcal/mol   energy change 31.3 ± 0.4 kcal/mol  (loss of hydrogen sulfide)